Computed reactions and barriers (gas phase, no zero-point energy; products apart; ±0.6 kcal/mol)

reactant: O[C@H]1CCO[C@:2]1([CH3:1])[Cl:3]
product: OC1CCO[C:2]1=[CH2:1].[ClH:3]
bonds: broken C1–H4, C2–Cl3; formed Cl3–H4
barrier: 36.7 kcal/mol
reaction energy: 21.1 kcal/mol

reactant: C[C@@:1]1([Cl:2])[C@@H](O)C[CH2:4][O:3]1
product: C[C:1](C(O)C[CH2:4][Cl:2])=[O:3]
bonds: broken C1–Cl2, O3–C4; formed Cl2–C4
barrier: 64.6 kcal/mol
reaction energy: -1.8 kcal/mol

reactant: C[C@]1(Cl)OC[CH2:1][C@@H:2]1[OH:3]
product: CC1(Cl)OC[CH:1]=[CH:2]1.[OH2:3]
bonds: broken C1–H4, C2–O3; formed O3–H4
barrier: 70.3 kcal/mol
reaction energy: 13.5 kcal/mol

reactant: O[C@H]1CCO[C@:2]1([CH3:1])[Cl:3]
product: O[C@H]1CCO[C@@H:2]1[CH2:1][Cl:3]
bonds: broken C1–H4, C2–Cl3; formed C1–Cl3, C2–H4
barrier: 70.6 kcal/mol
reaction energy: 8.8 kcal/mol

reactant: O[C@H]1CC[O:3][C@@:2]1(Cl)[CH3:1]
product: OC(CC[OH:3])[C:2](Cl)=[CH2:1]
bonds: broken C1–H4, C2–O3; formed O3–H4
barrier: 76.7 kcal/mol
reaction energy: 17.9 kcal/mol

reactant: C[C@@]1(Cl)[C@@H](O)[CH2:3][CH2:2][O:1]1
product: C[C@@](Cl)([C@@H](O)[CH:3]=[CH2:2])[OH:1]
bonds: broken O1–C2, C3–H4; formed O1–H4
barrier: 89.2 kcal/mol
reaction energy: 8.3 kcal/mol

reactant: C/C(=N/[NH2:1])S[C:2](C=N)=[O:3]
product: CC1=N[NH:1][C:2](C=N)([OH:3])S1
bonds: broken N1–H4; formed N1–C2, O3–H4
barrier: 30.5 kcal/mol
reaction energy: -12.0 kcal/mol

reactant: N=CC([S:3]/[C:2](=N\N)[CH3:1])=[O:4]
product: N=CC(=[S:3])[OH:4].NN=[C:2]=[CH2:1]
bonds: broken C1–H5, C2–S3; formed O4–H5
barrier: 47.8 kcal/mol
reaction energy: 38.1 kcal/mol

reactant: C/C(=N/N)[S:1][C:2](=O)[CH:3]=[NH:4]
product: C/C(=N/N)[SH:1].[CH:3]#[N:4].[O+]#[C-:2]
bonds: broken S1–C2, C2–C3, N4–H5; formed S1–H5
barrier: 50.8 kcal/mol
reaction energy: 13.0 kcal/mol